Calculated barriers (electronic energies, gas phase; relative to separate molecules; closed-shell steps only)

product, barrier (kcal/mol)

CC/N=N/[C@H](C)[C@H](F)CC
CCN/N=C(/C)C(F)CC	67.2 ± 0.7
C/C=N/N[C@H](C)[C@H](F)CC	67.2 ± 0.7

C=C=CPO.NC(N)(N)CCl
C=C=C.NC(N)(CCl)NPO	73.4 ± 0.8

C=NC(=O)/N=C(/C)C(C)=N
C=NC1(O)N=C(C)C(C)=N1	41.6 ± 0.7

C=C(N)N(C)C(C)=S
C[N+]1=C(N)CC1(C)[S-]	35.8 ± 0.6
C=C([S-])/[N+](C)=C(\C)N	43.6 ± 0.6
C=C([NH-])[NH+](C)C(C)=S	59.3 ± 0.6
CC(=N)N(C)C(C)=S	59.6 ± 0.6
C/N=C(/C)S.C=C=N	60.6 ± 0.6
CC1SCC(=N)N1C	68.0 ± 0.7

C[C@H](N)NC[C@@](C)(F)CO
CC(F)(CN)CO.CC=N	60.9 ± 0.7
C=C(CO)CNC(C)N.F	62.8 ± 0.7
C.CC(F)(CO)C/N=C/N	86.7 ± 2.1
C.CC(F)(CO)C/N=C\N	91.1 ± 0.7
C=O.C[C@@H](F)CN[C@H](C)N	100.8 ± 0.7

CCC(=N)OC(C)SC
C=CSC.CCC(N)=O	49.3 ± 0.6
C=CSC.CCC(=N)O	55.4 ± 0.7
CCC#N.CSC(C)O	64.4 ± 0.6
CC=S.CCC(=O)NC	79.1 ± 0.6
CC=C=N.CSC(C)O	80.5 ± 0.6
CC=S.CCC(=N)OC	88.4 ± 0.6
CC.CSC(C)OC#N	108.5 ± 0.6